Computed reactions, easiest found (gas phase, electronic energies)

O=C1ON=C=CC(S)C1=O
→ N#C[C@H]1OC(=O)C(=O)[C@H]1S: barrier 10.9 ± 2.1 kcal/mol; reaction energy -70.0 ± 0.7 kcal/mol
→ N#C[C@H]1OC(=O)C(=O)[C@@H]1S: barrier 12.6 ± 2.1 kcal/mol; reaction energy -70.4 ± 0.7 kcal/mol